Loss of ethanol: 4 computed examples (gas phase, electronic energies; products apart; closed-shell steps only)

(barrier, reaction energy; kcal/mol)
CCOC(P)(CC)OC | CCC(=P)OC.CCO | 49 ± 1 | 11 ± 1
CCON1CS[C@@](C)(F)[C@H]1N | CC1(F)SCN=C1N.CCO | 57 ± 2 | -30 ± 1
CCO[C@@](C)(N)[C@H](OC)SC | C=C(N)C(OC)SC.CCO | 60 ± 1 | 17 ± 1
CCOC(N)=C=NC | CCO.CN=C=C=N | 64 ± 1 | 29 ± 1